Addition, calculated barrier and reaction energy (electronic energies, gas phase; relative to separate molecules; closed-shell steps only)

(barrier, reaction energy; eV)
- C=C(C)C(F)F.Nc1ccccc1 → CC(C)(C(F)F)C1C=CC=CC1=N: 1.82 ± 0.04, +0.18 ± 0.04
- C=C(C)[Si](C)(C)C.c1ccoc1 → CC(Cc1ccco1)[Si](C)(C)C: 3.93 ± 0.04, -1.12 ± 0.04
- C=C/C=C/C#CC.O → CC#C/C=C/C(C)O: 2.52 ± 0.01, -0.45 ± 0.01
- C=C/C=C\S(C)=O.C=CO → C=C/C=C\[S+]([CH2-])OC(C)O: 2.54 ± 0.03, +0.27 ± 0.03
- C=C/C=C/C#N.Nc1ccccc1 → C=C/C=C/C=N/C1C=CC=CC1=N: 2.65 ± 0.04, +1.11 ± 0.04
- C/C=C\Cl.Cl → CC(Cl)CCl: 1.80 ± 0.02, -0.85 ± 0.02